Calculated reaction energies (gas phase, no zero-point energy; relative to separate molecules; ±4 kJ/mol)

reaction, reaction energy (kJ/mol)
O=C=CC(=O)S.Sn1nn[nH][nH][nH]1 >> O=CC(Sn1nn[nH][nH][nH]1)C(=O)S  -67